Calculated relative energies of isomers, kcal/mol (electronic energies, gas phase; best shapes found; machine-learned potential)

| isomer | energy |
|---|---|
| CC(=N)NC(C)=O | 0.0 |
| C=C(N)NC(C)=O | 7.1 ± 0.5 |
| C=C(N)/N=C(\C)O | 18.2 ± 0.5 |
| CC1(O)CC(=N)N1 | 23.4 ± 0.5 |
| C=C(N)NC(=C)O | 31.5 ± 0.5 |
| C=C([NH3+])/N=C(/C)[O-] | 45.6 ± 0.5 |

| isomer | energy |
|---|---|
| COCN(CBr)C1=COCC1 | 0.0 |
| COCN(CBr)C1(C=O)CC1 | 4.8 ± 0.8 |
| C=CC(C=O)N(CBr)COC | 8.1 ± 0.8 |
| COCN(CBr)C1=C[OH+]C[CH-]1 | 71.3 ± 0.8 |

| isomer | energy |
|---|---|
| O=C1CNC(=O)O1 | 0.0 |
| O=C=NCC(=O)O | 8.0 ± 0.5 |
| O=C1CN=C(O)O1 | 14.2 ± 0.5 |
| O=c1[nH]cc(O)o1 | 21.5 ± 0.5 |

| isomer | energy |
|---|---|
| C[C@H]1CSCC[C@]1(C)Br | 0.0 |
| C[C@H]1SC[C@@H](Br)C1(C)C | 0.6 ± 0.6 |
| C[C@H]1CS[C@H](C)[C@]1(C)Br | 1.2 ± 0.6 |
| C=C[C@](C)(Br)[C@@H](C)CS | 24.0 ± 0.6 |

| isomer | energy |
|---|---|
| CC(=O)C1=COC(C)C1 | 0.0 |
| C#CC(C)(O)CC(C)=O | 28.9 ± 0.4 |
| C=C(C)OC=C=C(C)O | 47.6 ± 0.4 |

| isomer | energy |
|---|---|
| CCC(/C=C(/C)N)=N\Cl | 0.0 |
| CC/C(=C\C(C)=N)NCl | 15.9 ± 0.6 |
| CCC(=C=C(C)N)NCl | 33.8 ± 0.6 |